Computed reactions and their energies (gas phase, electronic energies; products apart; closed-shell steps only; ±0.02 eV)

C/C(O)=C/C(C)CN
  C/C=C\C(C)O.C=N   energy change 1.43 eV
  C/C=C/C(C)=O.CN   energy change 0.73 eV  (loss of methylamine)
  CC(=O)CC(C)CN   energy change -0.31 eV  ([1,3] hydrogen shift)
  C.CC(=O)/C=C\CN   energy change 0.67 eV  (loss of methane)
  C=C(C)/C=C(/C)O.N   energy change 0.59 eV  (loss of ammonia)
  C[C@@H]1CN[C@@](C)(O)C1   energy change -0.43 eV
  C.CC(C=C=O)CN   energy change 0.87 eV  (loss of methane)